Calculated relative energies of isomers, kJ/mol (electronic energies, gas phase; best shapes found; ±2 kJ/mol)

| isomer | energy |
|---|---|
| CC(C)(N)CNP | 0 |
| CCC(N)(N)CP | 6 |
| CC(N)(CN)CP | 17 |
| CCC(N)(P)CN | 31 |
| CC([NH3+])([CH-]N)CP | 287 |

| isomer | energy |
|---|---|
| C=C(C)c1cc[nH]n1 | 0 |
| C=C(C)c1ccn[nH]1 | 2 |
| C=C(C)C1=CCN=N1 | 107 |
| C=C(C)C1=N[NH2+][C-]=C1 | 290 |

| isomer | energy |
|---|---|
| C=C(BC)C1(C=O)CC(=N)S1 | 0 |
| C[BH-]1C(C)=C(C=O)CC2=N[S+]12 | 62 |
| C=C(BC)C1=CONC(=S)C1 | 124 |

| isomer | energy |
|---|---|
| O=C(F)C1=CCNC1 | 0 |
| C=NC/C=C/C(=O)F | 54 |
| C=NCC(=C)C(=O)F | 54 |
| [O-]/C(F)=C1/CC=[NH+]C1 | 149 |